Substitution at carbon: 15 computed examples (gas phase, no zero-point energy; relative to the pair in contact; products in contact; closed-shell steps only; from a machine-learned potential)

(reaction energy, barrier; kcal/mol)
C=CC(C)Br.C[O-] → C=CC(C)OC.[Br-]: -48.2 ± 0.6, 4.8 ± 0.6
CC(=O)CC(C)Br.[OH-] → CC(=O)CC(C)O.[Br-]: -43.7 ± 0.7, 7.8 ± 0.7
C=C[O-].FC(F)CCBr → C=COCCC(F)F.[Br-]: -25.2 ± 0.7, 8.3 ± 0.7
C=C(C)C(C)Br.C=C[O-] → C=COC(C)C(=C)C.[Br-]: -28.0 ± 0.8, 8.6 ± 0.7
C=C[O-].FCCCBr → O=CCCCCF.[Br-]: -46.7 ± 0.7, 11.3 ± 0.7
CC(=O)C(C)Br.[Cl-] → CC(=O)C(C)Cl.[Br-]: -5.4 ± 0.6, 11.6 ± 0.5
C#CCCCBr.[Cl-] → C#CCCCCl.[Br-]: -6.1 ± 0.6, 12.5 ± 0.5
CC(=O)[O-].CC(Br)C(=O)O → CC(=O)OC(C)C(=O)O.[Br-]: -19.0 ± 0.8, 13.9 ± 0.8
CC(Br)CCl.[F-] → CC(Br)CF.[Cl-]: -23.0 ± 0.4, 14.6 ± 0.4
C=[O+]C.O=CCCBr → C/[O+]=C\CCBr.C=O: 3.2 ± 0.6, 20.1 ± 0.6
BrCCOc1ccccc1.[OH-] → OCCBr.[O-]c1ccccc1: -25.1 ± 0.8, 20.2 ± 0.8
CC(Br)C(F)(F)F.[Cl-] → CC(Cl)C(F)(F)F.[Br-]: -6.7 ± 0.7, 22.8 ± 0.6
C[S-].N#CCCCBr → CSCCBr.[CH2-]C#N: 24.0 ± 0.6, 52.2 ± 0.6
CC(Br)C(F)(F)F.[Cl-] → CC(Cl)Br.F[C-](F)F: 62.5 ± 0.6, 78.0 ± 0.6
C=C(C)CCBr.[Br-] → C=C(C)CBr.[CH2-]Br: 75.6 ± 0.6, 100.0 ± 2.1